Easiest calculated reactions found for C#CC1=CC1, by partner (gas phase, electronic energies; relative to the pair in contact; products in contact; from a machine-learned potential, ±1.5 kJ/mol)

acetylium: C=CC#C[CH+]C(C)=O, barrier 13 kJ/mol, ΔE -136 kJ/mol
methoxide: [CH-]=C(OC)C1=CC1, barrier 14 kJ/mol, ΔE -82 kJ/mol
fluoride: C#CC1(F)[CH-]C1, barrier 33 kJ/mol, ΔE -2 kJ/mol
acetate: [CH-]=C=C1CC1OC(C)=O, barrier 58 kJ/mol, ΔE 28 kJ/mol
ammonium: C#CC(=C)[CH2+].N, barrier 76 kJ/mol, ΔE 17 kJ/mol